[R]C1OC1CC=C: calculated barriers for 5 substituents R (electronic energies, gas phase; closed-shell steps only; lowest routes found)

R = hydroxymethyl: C=CC[C@@H]1O[C@H]1CO → C=CCC(=O)CCO

| R | barrier (kJ/mol) | reaction energy (kJ/mol) |
|---|---|---|
| ethynyl | 217 ± 8 | -108 ± 1 |
| 4-chlorophenyl | 243 ± 9 | -98 ± 4 |
| hydroxymethyl | 258 ± 8 | -107 ± 1 |
| cyanomethyl | 259 ± 9 | -106 ± 3 |
| H | 260 ± 8 | -118 ± 1 |